Calculated reaction energies (gas phase, no zero-point energy; reactants and products apart; machine-learned potential, ±0.7 kcal/mol)

# COC(=O)C[Si](C)(C)Cl.[SiH4]

| product | reaction energy (kcal/mol) | kind |
|---|---|---|
| CO[SiH3].C[Si](C)(Cl)CC=O | -10.0 |  |

# C[Si](C)(Cl)C[N+](=O)[O-].[SiH4]

| product | reaction energy (kcal/mol) | kind |
|---|---|---|
| C[Si](C)(Cl)CN(O)O[SiH3] | -29.8 | addition |